[R]C=CC=O with hydrogen cyanide (addition): computed barriers for 8 substituents R (gas phase, no zero-point energy; relative to separate molecules; lowest routes found; ±0.6 kcal/mol)

R = trimethylsilyl: C#N.C[Si](C)(C)/C=C/C=O → C=NC(C=C=O)[Si](C)(C)C

| R | barrier (kcal/mol) | reaction energy (kcal/mol) |
|---|---|---|
| trimethylsilyl | 47.7 | 0.8 |
| silyl | 49.0 | 2.2 |
| oxiranyl | 49.4 | 0.9 |
| acetyl | 49.9 | 1.3 |
| H | 50.2 | 0.3 |
| fluoro | 51.0 | -4.6 |
| hydroxy | 51.6 | 1.8 |
| methoxy | 51.9 | 4.3 |